Computed reactions, easiest found (electronic energies, gas phase; reactants and products apart)

O=C(F)C[C@]1(Cl)C[C@@H](O)S1

| product | barrier (kcal/mol) | reaction energy (kcal/mol) | kind |
|---|---|---|---|
| Cl.O=CCC(=S)CC(=O)F | 26.6 ± 0.7 | +11.0 ± 0.7 | loss of hydrogen chloride |
| O=CCC(S)(Cl)CC(=O)F | 44.9 ± 0.7 | -1.0 ± 0.7 |  |
| F.O=C=C[C@]1(Cl)C[C@@H](O)S1 | 63.9 ± 0.7 | +32.9 ± 0.7 | loss of hydrogen fluoride |
| O=C(F)/C=C(/Cl)CC(O)S | 67.6 ± 0.7 | +4.3 ± 0.7 |  |

CN1[C@H]2CC[C@]1(C)C2

| product | barrier (kcal/mol) | reaction energy (kcal/mol) | kind |
|---|---|---|---|
| C=N[C@H]1CC[C@H](C)C1 | 54.0 ± 2.1 | -14.9 ± 0.6 |  |

C1N2OP12.SC[SiH]1CO1

| product | barrier (kcal/mol) | reaction energy (kcal/mol) | kind |
|---|---|---|---|
| C=NP1CO[SiH](CS)O1 | 6.8 ± 0.7 | -142.0 ± 0.6 |  |